Lowest calculated barriers found (gas phase, no zero-point energy; products apart; closed-shell steps only)

C=C1CSC12NOC2=O

| product | barrier (kcal/mol) | reaction energy (kcal/mol) | kind |
|---|---|---|---|
| C=C1CSC1=N.O=C=O | 32.1 ± 0.8 | -61.0 ± 0.7 | retro-[2+2] cycloaddition |
| C=C(C[S-])C1=[NH+]OC1=O | 39.9 ± 2.1 | 37.6 ± 2.1 | ring opening |

C/C=C(\O)[C@H](C)[C@H](C)CNC

| product | barrier (kcal/mol) | reaction energy (kcal/mol) | kind |
|---|---|---|---|
| C/C=C(\O)C(C)CC.C=NC | 110.9 ± 0.8 | 22.3 ± 0.8 |  |

CSC1(C(=S)Cl)C=CO1

| product | barrier (kcal/mol) | reaction energy (kcal/mol) | kind |
|---|---|---|---|
| CS/C(=C/C=O)C(=S)Cl | 16.8 ± 0.6 | -26.0 ± 0.6 | ring opening |
| CS/C(=C\C=O)C(=S)Cl | 24.6 ± 0.7 | -26.1 ± 0.6 | ring opening |
| C=S.S=C(Cl)C1=CCO1 | 47.1 ± 0.6 | 23.6 ± 0.6 |  |

COC1(F)NCNO1

| product | barrier (kcal/mol) | reaction energy (kcal/mol) | kind |
|---|---|---|---|
| COC1=NCNO1.F | 28.8 ± 0.6 | 8.3 ± 0.6 | loss of hydrogen fluoride |
| CO.FC1=NCNO1 | 58.4 ± 0.6 | 21.9 ± 0.6 | loss of methanol |
| C=NOC(N)(F)OC | 66.7 ± 0.6 | 1.1 ± 0.6 |  |
| CF.O=C1NCNO1 | 67.0 ± 0.6 | -2.1 ± 0.6 | loss of fluoromethane |
| CO/C(F)=N/CNO | 69.8 ± 0.6 | 8.3 ± 0.6 |  |